Easiest reactions found, calculated (gas phase, no zero-point energy; products apart; machine-learned potential)

C=CC(O)(Cl)C(=C)C

| product | reaction energy (kcal/mol) | barrier (kcal/mol) | kind |
|---|---|---|---|
| C=CC(=O)C(=C)C.Cl | +3 ± 1 | 27 ± 1 | loss of hydrogen chloride |
| C=CC1(Cl)OC1(C)C | +6 ± 1 | 63 ± 1 |  |
| C=C1CCCC1(O)Cl | -18 ± 1 | 68 ± 2 |  |
| C#C.CC(C)=C(O)Cl | +37 ± 1 | 72 ± 1 | loss of acetylene |
| C#CC.C/C=C(/O)Cl | +35 ± 1 | 73 ± 1 |  |


ClC12N=S1O2

| product | reaction energy (kcal/mol) | barrier (kcal/mol) | kind |
|---|---|---|---|
| O=C(Cl)N=S | -8 ± 2 | 26 ± 2 |  |


C[C@@H]1[C@@H]2[C@@H](N)N21

| product | reaction energy (kcal/mol) | barrier (kcal/mol) | kind |
|---|---|---|---|
| C[C@H]1N[C@@H]1C=N | -20 ± 1 | 30 ± 1 |  |
| CC1CN1C=N | -19 ± 1 | 42 ± 1 |  |